N=CC[SiH3] with 10 partners: lowest calculated barriers found (gas phase, no zero-point energy; reactants and products apart; closed-shell steps only)

barrier and reaction energy in kJ/mol
hydrogen chloride → NC(Cl)C[SiH3]   11 ± 2   -71 ± 1
nitrone → CN1CNC(C[SiH3])O1   61 ± 2   -101 ± 3
furan → [SiH3]C[C@H]1N[C@H]2C=C[C@@H]1O2   109 ± 3   -4 ± 3
1-methoxybutadiene → CO[C@H]1C=CCN[C@@H]1C[SiH3]   119 ± 3   -120 ± 3
aniline → N=C1C=CC=C[C@H]1[C@H](N)C[SiH3]   121 ± 3   29 ± 3
methanol → CO[SiH2]CC=N.[H][H]   137 ± 2   -80 ± 2
hydroxylamine → N=CC[SiH2]NO.[H][H]   147 ± 2   -16 ± 2
methyl vinyl ether → COC(C)N/C=C/[SiH3]   148 ± 2   -97 ± 2
hydrazine → N=CC[SiH2]NN.[H][H]   173 ± 2   -34 ± 2
N,N-dimethylvinylamine → CN(C)CCN/C=C\[SiH3]   207 ± 3   -60 ± 3